Lowest calculated barriers found (gas phase, electronic energies; reactants and products apart; from a machine-learned potential, ±0.03 eV)

reaction, reaction energy, barrier (eV)
C1=C2OCP2S1.OC#C/C=C\O>>OC1=C=C[C@H](O)[C@]23OCP2S[C@H]13  -2.38  0.56
C#COC(=N)Cl.CC(S)Br>>C#CO[C@](N)(Cl)S[C@@H](C)Br  -0.60  1.64
CC1(O)CCN=C(O)C1=S>>CC1(O)CCNC(=O)C1=S  -0.36  1.55
CC1(O)CCN=C(O)C1=S>>CC1(O)CC=NC(O)=C1S  0.22  2.47
CC1(O)CCN=C(O)C1=S>>C.O=C1CCN=C(O)C1=S  0.73  4.07
CC(N)NCC(Cl)=C=S>>CC1NCC(Cl)=C([S-])[NH2+]1  -0.35  0.20
CC(N)NCC(Cl)=C=S>>NC1CC(S)=C(Cl)CN1  -1.26  2.25
CC(N)NCC(Cl)=C=S>>C/C=N/CC(Cl)=C=S.N  0.44  2.44
CC(N)NCC(Cl)=C=S>>CC=N.NCC(Cl)=C=S  0.62  2.50
CC(N)NCC(Cl)=C=S>>C=CN.NCC(Cl)=C=S  0.75  3.10